Computed activation energies (electronic energies, gas phase; relative to separate molecules; closed-shell steps only)

product, barrier (kJ/mol)

CC/C(C)=C(/CF)SC
C=C(CC)C(=C)SC.F	248 ± 3  (loss of hydrogen fluoride)
C=C(SC)/C(C)=C\C.F	294 ± 3  (loss of hydrogen fluoride)
CCC(C)=C=CF.CS	374 ± 3  (loss of methanethiol)

O[C@H](Cl)C[C@@H](O)Cl
Cl.O=CCC(O)Cl	154 ± 2  (loss of hydrogen chloride)
Cl.O/C=C\C(O)Cl	202 ± 2  (loss of hydrogen chloride)
O.OC(Cl)/C=C/Cl	323 ± 2  (loss of water)
O=C(Cl)CC(O)Cl.[H][H]	379 ± 2  (loss of hydrogen)
CC(O)Cl.O=CCl	395 ± 2

CC[S+]1C[B-]1(CC)C(O)=S
CC[S+]1C[B-]1(CC)C(=O)S	124 ± 3  ([1,3] hydrogen shift)
CCCB(SCC)C(O)=S	210 ± 3
CC[BH-]1C[S+]1CC.O=C=S	313 ± 3

CCCSCC=N
C=CN.CCC=S	167 ± 2
CCCS/C=C/N	271 ± 2  ([1,3] hydrogen shift)
C=CC.N=CCS	312 ± 2  (loss of propene)
CCCSC.[C-]#[NH+]	359 ± 2
CCC(S)CC=N	405 ± 9

CCC(=S)BS.COC(C)(F)Cl
C.CCC(=S)B(S)OC(C)(F)Cl	238 ± 4
CC[C@@](S)(BS)C[C@@](F)(Cl)OC	251 ± 4  (addition)

C=C1P/C1=C(/C)CC
C=C1[C@@H]2P1[C@]2(C)CC	150 ± 2
CC1=[PH]=C1C1(C)CC1	290 ± 2
C=C1P=C1C(C)CC	312 ± 9  ([1,3] hydrogen shift)
C.C=C(C)C1=PC1=C	319 ± 2  (loss of methane)

C=C1COCN(C)[C@@H]2SC[C@H]12
C=C1C=CN(C)COC1.C=S	162 ± 3  (retro-[2+2] cycloaddition)
C=C(C)[C@H]1CS[C@H]1N(C)C=O	228 ± 3

C=NC(CN)=C(C)C
CC(C)=C1CNCN1	209 ± 2
C/N=C1\C(N)C1(C)C	241 ± 2
C=N.CN=C=C(C)C	255 ± 2
C=NC1(C(C)C)CN1	309 ± 2
CC(C)C1=NCNC1	317 ± 2

CCC[C@@H]1N(CC)[C@@]1(C)N
CCCC(NCC)C(C)=N	209 ± 9
C.CCCC1C(=N)N1CC	440 ± 3  (loss of methane)

NC(=O)OC1=C([C]F)C1
C=C([C]F)[C]OC(N)=O	137 ± 3  (ring opening)
N=C(O)OC1=C([C]F)C1	231 ± 3  ([1,3] hydrogen shift)

C=C(C#CO)C(=S)C(=O)CO
C=C(C=C=O)C(=S)C(=O)CO	144 ± 3
CC(=C=C=O)C(=S)C(=O)CO	267 ± 3  ([1,5] hydrogen shift)
OCC12OCC(=C=C1O)C2=S	301 ± 3
C=C1C=C(O)OCC(=O)C1=S	307 ± 9

CCCNC(S)OC
CCC[NH2+]C([S-])OC	122 ± 2  ([1,3] hydrogen shift)
CCCNC=S.CO	136 ± 2  (loss of methanol)
CCC/N=C\S.CO	213 ± 2  (loss of methanol)
CCCNC.O=CS	303 ± 2
C=CC.COC(N)S	331 ± 2  (loss of propene)